Calculated relative energies of isomers, kJ/mol (electronic energies, gas phase; best shapes found)

C=NN[Si@@H]1C[C@H](C)CCN1  0
C/N=N/[Si@@H]1C[C@H](C)CCN1  48 ± 3
C=C[C@@H](C)C[Si@H](N)/N=N/C  95 ± 3
C=CCCN[SiH](C)/N=N/C  116 ± 3
CN/N=[Si]1\CC(C)CCN1  117 ± 3
C=C(C)CCN[SiH2]/N=N/C  160 ± 3

---

CC(=N)C(C)OC(C)=O  0
C[C@H](O)O[C@@H](C)C1=NC1  214 ± 3
C=C1NO[C@@H](C)O[C@H]1C  233 ± 3
C=CONC(=C)C(C)O  306 ± 3
C=COC(C)C(=C)NO  312 ± 3

---

C=C=C=C(C=N)CC  0
C#CC1=C(CC)CN1  53 ± 2
C=C=C1NC=C1CC  65 ± 2
C=CC1=C(CC)C=N1  84 ± 2
C=C=C1NCC12CC2  84 ± 2

---

CNCC=O  0
C/N=C/OC  2 ± 2
COCC=N  39 ± 2
CO/C=C/N  46 ± 2
C=NCOC  57 ± 2
COC1CN1  92 ± 2
[CH2-]/[NH+]=C\OC  196 ± 2
[CH2-]/[NH+]=C/OC  210 ± 2
[CH2-]/[O+]=C/CN  259 ± 2
COC1[CH-][NH2+]1  299 ± 2